Isomers, calculated energies in kcal/mol (gas phase, no zero-point energy; best shapes found; from a machine-learned potential, ±0.7 kcal/mol)

| isomer | energy |
|---|---|
| CC1(C(=O)C(=O)CS)CS1 | 0.0 |
| C/C(=C/S)C(=O)C(=O)CS | 1.0 |
| C[C@@]1([C@]2(O)SCC2=O)CS1 | 1.6 |
| C[C@@]1([C@@]2(O)SCC2=O)CS1 | 2.8 |
| CC(C=S)C(=O)C(=O)CS | 4.3 |
| C[C@@]1(C(=O)[C@]2(O)CS2)CS1 | 5.7 |
| C[C@@]1([C@@]2(O)O/C2=C/S)CS1 | 32.6 |

| isomer | energy |
|---|---|
| CC(=O)C[B-](O)(O)O | 0.0 |
| CC(O)(O)CB([O-])O | 7.4 |
| CC([O-])(O)CB(O)O | 23.5 |
| CC(O)(O)C=[B-](O)O | 40.2 |

| isomer | energy |
|---|---|
| C/C=C(\OCN)C(C)=O | 0.0 |
| CC1=C(OCN)C(C)O1 | 28.4 |
| C=C=C(OCN)C(C)O | 32.7 |

| isomer | energy |
|---|---|
| CC(C)[C@@](F)(Cl)[C@@](C)(O)Cl | 0.0 |
| CC[C@@](F)(Cl)[C@](C)(Cl)OC | 9.4 |
| CO[C@@](C)(Cl)[C@H](F)[C@H](C)Cl | 11.6 |
| CO[C@H](C)[C@](F)(Cl)CCCl | 12.9 |